Substituent effects on [R]CC=C=O, calculated (electronic energies, gas phase; closed-shell steps only; lowest routes found; machine-learned potential)

R = silyl: O=C=CC[SiH3] → O=C1CC1[SiH3]

barrier, reaction energy (kJ/mol)
- silyl  302 ± 1  66 ± 1
- tert-butyl  305 ± 1  80 ± 1
- H  318 ± 1  85 ± 1
- difluoromethyl  328 ± 2  88 ± 2
- chloro  335 ± 2  99 ± 1